Computed barriers and reaction energies (electronic energies, gas phase; from a machine-learned potential, ±1.9 kJ/mol)

reactant: O=[C:3]1[C@@H:2]2[C@@H:1](F)[N:4]21
product: O=[C:3]=[CH:2]/[N:4]=[CH:1]/F
bonds: broken C1–C2, C3–N4
barrier: 105 kJ/mol
reaction energy: -91 kJ/mol

reactant: O=[C:3]1[C@@H]2[C@@H:2]([F:1])[N:4]21
product: O=[C:3](C1[CH:2]=[N:4]1)[F:1]
bonds: broken F1–C2, C3–N4; formed F1–C3
barrier: 130 kJ/mol
reaction energy: -83 kJ/mol

reactant: O=[C:3]1[C@@H:2]2[C@@H:1](F)[N:4]21
product: O=[C:3]=[CH:2]/[N:4]=[CH:1]\F
bonds: broken C1–C2, C3–N4
barrier: 132 kJ/mol
reaction energy: -103 kJ/mol

reactant: O=[C:3]1[C@@H:2]2[C@@H:1](F)[N:4]21
product: O=[C:3]=[N:4]/[CH:2]=[CH:1]\F
bonds: broken C1–N4, C2–C3
barrier: 135 kJ/mol
reaction energy: -172 kJ/mol

reactant: O=C1[C@@H:3]2[C@@H:2]([F:1])[N:4]12
product: O=C1[CH:3]([F:1])[CH:2]=[N:4]1
bonds: broken F1–C2, C3–N4; formed F1–C3
barrier: 200 kJ/mol
reaction energy: -80 kJ/mol

reactant: O=C1[C@@H:3]2[C@@H:2]([F:1])[N:4]12
product: O=C1[CH:3]=[CH:2][N:4]1[F:1]
bonds: broken F1–C2, C3–N4; formed F1–N4
barrier: 256 kJ/mol
reaction energy: 105 kJ/mol